Calculated reaction path (electronic energies, gas phase; ±0.5 kcal/mol)

CNC(=S)OC(N)F → CNC(=O)S.N=CF

15
reactant, positions in Å
C 1.240 -2.317 0.754
N 0.374 -1.489 -0.055
C 0.033 -0.242 0.276
S 0.550 0.529 1.649
O -0.775 0.271 -0.665
C -1.307 1.593 -0.446
N -0.422 2.645 -0.715
F -2.331 1.628 -1.330
H 1.321 -3.288 0.275
H 2.228 -1.869 0.842
H 0.830 -2.436 1.756
H -0.032 -1.859 -0.897
H -1.680 1.646 0.572
H 0.294 2.679 -0.002
H -0.004 2.545 -1.629

15
transition state, 24.2 kcal/mol above the reactant
C 1.318 -2.333 0.914
N 0.354 -1.721 0.026
C -0.013 -0.420 0.022
S 0.809 0.631 1.160
O -0.901 -0.062 -0.781
C -1.506 2.113 -0.639
N -0.361 2.654 -0.515
F -2.196 2.228 -1.737
H 1.554 -3.321 0.528
H 2.226 -1.738 0.949
H 0.933 -2.429 1.929
H -0.192 -2.303 -0.587
H -2.027 1.674 0.194
H 0.247 2.064 0.280
H 0.076 3.001 -1.359

15
product, 7.6 kcal/mol relative to the reactant
C 1.241 -2.430 1.478
N 0.242 -2.020 0.515
C 0.001 -0.750 0.118
S 1.084 0.450 0.878
O -0.869 -0.458 -0.679
C -1.371 2.482 -1.560
N -0.460 3.028 -0.902
F -2.210 3.160 -2.361
H 1.228 -3.514 1.541
H 2.238 -2.118 1.167
H 1.037 -2.022 2.467
H -0.370 -2.702 0.105
H -1.567 1.418 -1.548
H 0.533 1.480 0.211
H -0.437 4.035 -1.046

Changing bonds at start, saddle and product (Å; atoms numbered as listed): O5–C6 1.44, 2.26, 3.11; N7–H14 1.01, 1.16, 2.15; S4–H14 2.72, 1.77, 1.35


NCC(O)OCCl → NCC=O.OCCl

15
reactant, positions in Å
N -1.352 0.212 2.202
C -1.119 0.658 0.842
C 0.062 0.003 0.154
O 1.197 0.263 0.915
O 0.169 0.578 -1.146
C 0.610 -0.271 -2.123
Cl 2.348 -0.774 -1.906
H -1.588 -0.772 2.218
H -0.504 0.318 2.741
H -2.009 0.478 0.241
H -0.933 1.732 0.842
H -0.091 -1.078 0.036
H 1.952 -0.138 0.475
H 0.568 0.249 -3.071
H 0.061 -1.211 -2.150

15
transition state, 48.5 kcal/mol above the reactant
N -1.368 -0.129 2.341
C -1.143 0.339 0.978
C 0.207 -0.116 0.498
O 1.274 0.474 0.939
O 0.454 0.691 -1.087
C 0.689 0.001 -2.260
Cl 1.882 -1.333 -2.063
H -1.391 -1.140 2.377
H -0.606 0.176 2.935
H -1.929 -0.045 0.330
H -1.169 1.427 0.961
H 0.276 -1.170 0.202
H 1.314 0.865 -0.265
H 1.109 0.671 -3.004
H -0.226 -0.459 -2.616

15
product, 6.6 kcal/mol relative to the reactant
N -1.038 -1.204 2.292
C -0.686 -0.163 1.350
C 0.792 0.117 1.198
O 1.251 0.933 0.430
O -0.318 1.481 -1.804
C 0.255 0.599 -2.676
Cl -0.110 -1.142 -2.254
H -0.684 -2.104 2.002
H -0.686 -1.011 3.219
H -1.073 -0.411 0.360
H -1.164 0.774 1.639
H 1.467 -0.475 1.844
H 0.198 1.468 -0.982
H 1.340 0.646 -2.695
H -0.171 0.742 -3.660

Changing bonds at start, saddle and product (Å; atoms numbered as listed): C3–O5 1.42, 1.80, 3.48; O4–H13 0.96, 1.27, 1.84; O5–H13 2.51, 1.20, 0.97